Calculated reactions, lowest barriers found (electronic energies, gas phase; relative to separate molecules; closed-shell steps only; from a machine-learned potential, ±5 kJ/mol)

Reactant: Clc1ccc(C2C=CCC2)cc1.O
Product: O[C@H]1CCC[C@@H]1c1ccc(Cl)cc1
Barrier: 254 kJ/mol
Reaction energy: -46 kJ/mol

---

Reactant: FC(F)(F)c1ccc(C2C=CCC2)cc1.O
Product: O[C@H]1CCC[C@@H]1c1ccc(C(F)(F)F)cc1
Barrier: 255 kJ/mol
Reaction energy: -49 kJ/mol

Reactant: FC(F)(F)c1ccc(C2C=CCC2)cc1.O
Product: O[C@]1(C(F)(F)F)C=CC([C@H]2C=CCC2)=CC1
Barrier: 310 kJ/mol
Reaction energy: +82 kJ/mol